Lowest calculated barriers found (electronic energies, gas phase; reactants and products apart; from a machine-learned potential, ±0.7 kcal/mol)

{"reactant": "Cl.O=C(O)Cc1ccc[nH]1", "reactions_kcal_mol": [{"product": "Cl.O=C(O)CC1=NCC=C1", "barrier": 19.1, "reaction_energy": 13.8}, {"product": "O=C(O)CC1(Cl)CC=CN1", "barrier": 22.7, "reaction_energy": 2.4, "type": "addition"}, {"product": "O=C(O)CC1=CCC(Cl)N1", "barrier": 26.9, "reaction_energy": 2.1, "type": "addition"}]}

---

{"reactant": "CC#Cc1ccc[nH]1.Cl", "reactions_kcal_mol": [{"product": "CC#CC1=NCC=C1.Cl", "barrier": 20.3, "reaction_energy": 16.1}, {"product": "CC#CC1=CCC(Cl)N1", "barrier": 27.7, "reaction_energy": 3.2, "type": "addition"}, {"product": "CC(Cl)=C=C1CC=CN1", "barrier": 30.1, "reaction_energy": 8.8, "type": "addition"}]}